Calculated relative energies of isomers, kJ/mol (gas phase, electronic energies; best shapes found; from a machine-learned potential)

| isomer | energy |
|---|---|
| CSN1COC=CC1C=C=O | 0 |
| C#COC1OCC=CN1SC | 137 ± 3 |
| C#COC1C=COCN1SC | 142 ± 3 |

| isomer | energy |
|---|---|
| COC/C(N)=C/Cl | 0 |
| COCC(=N)CCl | 5 ± 2 |
| CO[C@@]1(N)C[C@@H]1Cl | 49 ± 2 |
| COC/C([NH3+])=[C-]/Cl | 257 ± 2 |
| CO/C=C(\[NH3+])[CH-]Cl | 257 ± 2 |

| isomer | energy |
|---|---|
| [O-]/C=C1/C=CC=C=[NH+]1 | 0 |
| N#C/C=C\C=C=CO | 33 ± 9 |
| O/C=C1/C=CC=C=N1 | 96 ± 9 |

| isomer | energy |
|---|---|
| C/N=C(/C)C(N)CC=O | 0 |
| C/C(=C\N)N(C)CC=O | 44 ± 3 |
| C=CON(C)/C(C)=C/N | 202 ± 3 |

| isomer | energy |
|---|---|
| C=C1C=CC(=S)C12N=NC=C2Br | 0 |
| C=C=C=CC(=S)C1=C(Br)CN=N1 | 173 ± 4 |
| C=C=C/C=C1/SC12N=NC=C2Br | 181 ± 4 |

| isomer | energy |
|---|---|
| C[C@H]1[C@H](C)O[C@](C)(F)[C@H]1C | 0 |
| C/C(F)=C(/C)[C@@H](C)[C@H](C)O | 85 ± 3 |
| C[C@@H]1O[C@@](C)([C@@H](C)F)[C@H]1C | 108 ± 3 |

| isomer | energy |
|---|---|
| CC1=C(C)C(F)=C=CS1 | 0 |
| C#C/C(F)=C(/C)C(C)=S | 19 ± 3 |
| C#C/C(F)=C(/C)C(=C)S | 39 ± 3 |

| isomer | energy |
|---|---|
| C/C=C(\C)CC1C=COCO1 | 0 |
| C#C[C@@H]1C[C@H](C)[C@@H](C)[C@H](O)O1 | 26 ± 2 |
| C#CC(C/C(C)=C/C)OCO | 118 ± 2 |

| isomer | energy |
|---|---|
| CC(=O)/[NH+]=C(/C)NO | 0 |
| CC(=N/O)/[NH+]=C(/C)O | 24 ± 2 |
| C=C(O)N/C(C)=N\[OH2+] | 186 ± 2 |

| isomer | energy |
|---|---|
| C#CCC(C)(F)SBr | 0 |
| C#CCC(F)(Br)SC | 27 ± 2 |
| C#CC(F)(CBr)SC | 39 ± 2 |
| C#CC[C-](F)[S+](C)Br | 141 ± 2 |